Loss of methanol, calculated barrier and reaction energy (gas phase, electronic energies; products apart, ions in contact; closed-shell steps only; ±0.6 kcal/mol)

barrier, reaction energy in kcal/mol
COC1(CBr)CCC1 | BrC=C1CCC1.CO | 70 | 21
C=C(C#N)OC | C#CC#N.CO | 79 | 34
CO[C@@]1(C=S)C[C@H](C)C1 | CC1CC(=C=S)C1.CO | 72 | 20
CON(CSC)C(C)S | CO.CSC/N=C(\C)S | 68 | -22
C=C(C#N)C(S)(Cl)OC | C=C(C#N)C(=S)Cl.CO | 40 | 13
COC1C=C([O-])OC1=O | CO.O=C1C=C=C([O-])O1 | 30 | 17
C=C(CC(C)OC)OC | C=C(/C=C/C)OC.CO | 70 | 13
C/[O+]=C(/O)CB(O)O | CO.[O+]#CCB(O)O | 48 | 19
C=C(OC)C(C)(F)Cl | C#CC(C)(F)Cl.CO | 82 | 39
C=C=N/N=C/C(C)OC | C=C=NN=C=CC.CO | 77 | 30
CCC(C)(CNN)OC | CC/C(C)=C/NN.CO | 69 | 14
CO[C@](O)(F)[C@@]1(C)CCC=N1 | CC1(C(=O)F)CCC=N1.CO | 46 | 14